Calculated barriers (electronic energies, gas phase; closed-shell steps only; ±0.6 kcal/mol)

Start: CCSC(C)CCN
* C/C=C\CN.CCS, activation energy 67.9 kcal/mol
* C=CC(C)SCC.N, activation energy 69.7 kcal/mol  (loss of ammonia)
* CCSCCCCN, activation energy 94.5 kcal/mol